Computed reactions and barriers (gas phase, no zero-point energy; products apart, ions in contact; closed-shell steps only; machine-learned potential)

CC1(C)C[O:1][C:2](C)([CH3:3])C1>>CC(C)(C[OH:1])C[C:2](C)=[CH2:3]
broken O1-C2, C3-H4; formed O1-H4
activation energy 67.3 ± 0.4 kcal/mol   reaction energy 15.7 ± 0.4 kcal/mol

CC1(C)CO[C:1](C)([CH3:2])[CH2:3]1>>CC1(C)CO[C:1](C)=[CH:3]1.[CH4:2]
broken C1-C2, C3-H4; formed C2-H4
activation energy 89.7 ± 2.0 kcal/mol   reaction energy 17.7 ± 0.4 kcal/mol

CC1(C)C[C:3](C)(C)[O:2][CH2:1]1>>CC(C)(C[CH:3](C)C)[CH:1]=[O:2]
broken C1-H4, O2-C3; formed C3-H4
activation energy 91.2 ± 2.0 kcal/mol   reaction energy 4.8 ± 0.4 kcal/mol

CC1(C)CO[C:1](C)([CH3:2])[CH2:3]1>>CC1(C)CO[CH:1](C)[CH2:2][CH2:3]1
broken C1-C3, C2-H4; formed C1-H4, C2-C3
activation energy 126.4 ± 0.5 kcal/mol   reaction energy 3.8 ± 0.4 kcal/mol


CC[C@@H]1C[C@H](C)[C@:1]1([CH3:2])[F:3]>>CC[C@@H]1C[C@H](C)[C:1]1=[CH2:2].[FH:3]
broken C1-F3, C2-H4; formed F3-H4
activation energy 59.6 ± 0.6 kcal/mol   reaction energy 19.2 ± 0.6 kcal/mol

CC[C@@H]1C[C@H:1]([CH3:2])[C@:3]1(C)F>>CC[C@H](C[CH:1]=[CH2:2])[C@@H:3](C)F
broken C1-C3, C2-H4; formed C3-H4
activation energy 68.6 ± 2.1 kcal/mol   reaction energy 4.4 ± 0.6 kcal/mol

C[C@@H]1[C@](C)(F)[C@H:2]([CH2:1]C)[CH2:3]1>>CC(C(C)(F)/[CH:2]=[CH:1]/C)[CH3:3]
broken C1-H4, C2-C3; formed C3-H4
activation energy 71.2 ± 2.1 kcal/mol   reaction energy -2.3 ± 0.7 kcal/mol

CC[C@@H]1[C@](C)(F)[C@H:2]([CH3:3])[CH2:1]1>>CC[C@H]([C@](C)(F)[CH:2]=[CH2:3])[CH3:1]
broken C1-C2, C3-H4; formed C1-H4
activation energy 71.5 ± 2.1 kcal/mol   reaction energy 0.9 ± 0.6 kcal/mol

CC[C@@H]1C[C@H:1](C)[C@@:2]1(F)[CH3:3]>>CCC(C[CH2:1]C)[C:2](F)=[CH2:3]
broken C1-C2, C3-H4; formed C1-H4
activation energy 100.7 ± 0.6 kcal/mol   reaction energy 1.4 ± 0.6 kcal/mol


N=C1C/[C:4](=C/[O:3][CH2:2][CH3:1])C1=S>>N=C1C[CH:4](C=[O:3])C1=S.[CH2:1]=[CH2:2]
broken C1-H5, C2-O3; formed C4-H5
activation energy 49.9 ± 0.7 kcal/mol   reaction energy 15.7 ± 0.7 kcal/mol

CCO/C=C1/[CH2:1]C(=N)[C:2]1=S>>CC/[O+]=C/C1=[CH:1]C(=N)[CH:2]1[S-]
broken C1-H3; formed C2-H3
activation energy 91.5 ± 1.0 kcal/mol   reaction energy 42.8 ± 2.2 kcal/mol


CN(C)[N:1]1C(=O)[CH2:2]1>>C[N+](C)=[N:1]C([O-])=[CH2:2]
broken N1-C2
activation energy 11.8 ± 0.5 kcal/mol   reaction energy 0.7 ± 0.5 kcal/mol

CN(C)[N:1]1[CH2:2][C:3]1=O>>CN(C)[N:1]=[CH2:2].[O+]#[C-:3]
broken N1-C3, C2-C3
activation energy 26.0 ± 0.5 kcal/mol   reaction energy -21.1 ± 0.5 kcal/mol

C[N:2]([CH3:1])[N:3]1[CH2:4][C:5]1=O>>C[N:2]=[CH2:1].O=[C:5]=[N:3][CH3:4]
broken C1-H6, N2-N3, C4-C5; formed C4-H6
activation energy 35.3 ± 0.5 kcal/mol   reaction energy -39.6 ± 0.5 kcal/mol

C[N:1]([CH3:2])[N:3]1CC1=[O:4]>>C1C([OH:4])=[N:3]1.C[N:1]=[CH2:2]
broken N1-N3, C2-H5; formed O4-H5
activation energy 51.0 ± 0.5 kcal/mol   reaction energy 4.5 ± 0.5 kcal/mol


C#CC(=C=C=[S:1])C#[C:2]CN>>C#CC1=C=[C:2](CN)[S:1]C#C1
formed S1-C2
activation energy 33.1 ± 0.7 kcal/mol   reaction energy 30.4 ± 0.7 kcal/mol

NCC#CC(=C=C=[S:2])C#[CH:1]>>NCC#CC1=C=[CH:1][S:2]C#C1
formed C1-S2
activation energy 34.4 ± 0.8 kcal/mol   reaction energy 30.2 ± 0.8 kcal/mol

C#CC(C#C[CH2:2]N)=[C:1]=C=S>>C#CC(=C=C=[CH:2]N)[CH:1]=C=S
broken C2-H3; formed C1-H3
activation energy 53.0 ± 0.7 kcal/mol   reaction energy -11.0 ± 0.7 kcal/mol

C#CC(=C=C=S)[C:1]#[C:2]C[NH2:3]>>C#CC(=C=C=S)/[CH:1]=[C:2]1\C[NH:3]1
broken N3-H4; formed C1-H4, C2-N3
activation energy 93.9 ± 0.7 kcal/mol   reaction energy 1.7 ± 0.7 kcal/mol


CO[C:1](C(=O)Br)([OH:2])[F:3]>>CO[C:1](C(=O)Br)=[O:2].[FH:3]
broken C1-F3, O2-H4; formed F3-H4
activation energy 35.1 ± 0.6 kcal/mol   reaction energy 0.9 ± 0.6 kcal/mol

C[O:1][C:2](F)(C(=O)Br)[OH:3]>>C[OH:1].O=C(Br)[C:2](F)=[O:3]
broken O1-C2, O3-H4; formed O1-H4
activation energy 45.2 ± 0.6 kcal/mol   reaction energy 15.2 ± 0.6 kcal/mol

COC(F)([OH:1])[C:2](Br)=[O:3]>>CO[C@@]1(F)[O:1][C@:2]1(Br)[OH:3]
broken O1-H4; formed O1-C2, O3-H4
activation energy 48.5 ± 0.6 kcal/mol   reaction energy 29.6 ± 0.6 kcal/mol

COC(F)([OH:1])[C:2](Br)=[O:3]>>CO[C@@]1(F)[O:1][C@@:2]1(Br)[OH:3]
broken O1-H4; formed O1-C2, O3-H4
activation energy 51.6 ± 0.6 kcal/mol   reaction energy 29.2 ± 0.6 kcal/mol

O[C:3](F)(C(Br)=[O:4])[O:2][CH3:1]>>O/[C:3](F)=C(/Br)[OH:4].[CH2:1]=[O:2]
broken C1-H5, O2-C3; formed O4-H5
activation energy 71.3 ± 0.6 kcal/mol   reaction energy 43.1 ± 0.6 kcal/mol


COC[N+]#C[CH2:1][C:2](C)(C)[CH3:3]>>COC[N+]#C[CH:1]=[C:2](C)C.[CH4:3]
broken C1-H4, C2-C3; formed C3-H4
activation energy 78.2 ± 0.7 kcal/mol   reaction energy 13.8 ± 0.7 kcal/mol

CC(C)(C)CC#[N+][CH2:1][O:2][CH3:3]>>CC(C)(C)CC#[N+][CH:1]=[O:2].[CH4:3]
broken C1-H4, O2-C3; formed C3-H4
activation energy 88.5 ± 0.8 kcal/mol   reaction energy 9.9 ± 0.7 kcal/mol


C=CC([CH:3](C)[O:2]C#[CH:1])=[S:4]>>C=C/C(=[CH:3]\C)[S:4][CH:1]=C=[O:2]
broken O2-C3; formed C1-S4
activation energy 14.6 ± 0.6 kcal/mol   reaction energy -36.5 ± 0.6 kcal/mol

C=CC([CH:3](C)[O:2]C#[CH:1])=[S:4]>>C=C/C(=[CH:3]/C)[S:4][CH:1]=C=[O:2]
broken O2-C3; formed C1-S4
activation energy 14.8 ± 0.6 kcal/mol   reaction energy -37.2 ± 0.6 kcal/mol

C=CC(=S)[CH:3]([O:2]C#[CH:1])[CH3:4]>>C(=[CH2:1])=[O:2].C=CC(=S)[CH:3]=[CH2:4]
broken O2-C3, C4-H5; formed C1-H5
activation energy 28.6 ± 0.6 kcal/mol   reaction energy -17.5 ± 0.6 kcal/mol